Isomers by computed energy, kcal/mol (electronic energies, gas phase; best shapes found; ±0.6 kcal/mol)

| isomer | energy |
|---|---|
| CCC1=NCN1C(C)=O | 0.0 |
| C/C=C1/NCN1C(C)=O | 9.1 |
| CC=C=NC/N=C(/C)O | 16.1 |